Calculated reactions, lowest barriers found (gas phase, electronic energies; reactants and products apart; closed-shell steps only)

Reactions of C=CC(N)(O)C=C
→ C=CC(=O)C=C.N: barrier 39.4 ± 0.5 kcal/mol, ΔE +4.7 ± 0.5 kcal/mol
→ C=CC(=N)C=C.O: barrier 50.4 ± 0.5 kcal/mol, ΔE +8.3 ± 0.5 kcal/mol
→ N[C@@]1(O)[C@H]2CC[C@H]21: barrier 59.9 ± 2.1 kcal/mol, ΔE +12.8 ± 0.5 kcal/mol
→ C=C[C@]1(N)C[C@@H]1O: barrier 61.9 ± 0.5 kcal/mol, ΔE +12.1 ± 0.5 kcal/mol
→ C=C=C(N)C=C.O: barrier 62.4 ± 0.5 kcal/mol, ΔE +23.5 ± 0.5 kcal/mol
→ C=C[C@]1(N)O[C@H]1C: barrier 68.1 ± 0.5 kcal/mol, ΔE +6.0 ± 0.5 kcal/mol
→ C#C.C/C=C(\N)O: barrier 69.7 ± 0.5 kcal/mol, ΔE +33.5 ± 0.5 kcal/mol
→ C=C.C=CC(N)=O: barrier 72.7 ± 0.5 kcal/mol, ΔE -2.5 ± 0.5 kcal/mol
→ C=C.C=CC(=N)O: barrier 90.0 ± 0.5 kcal/mol, ΔE +8.0 ± 0.5 kcal/mol
Reactions of CCC(/C=N/C)C(C)C
→ C=CC.CC/C=C/NC: barrier 57.5 ± 0.6 kcal/mol, ΔE +27.8 ± 0.6 kcal/mol
→ CC/C(=C/NC)C(C)C: barrier 74.0 ± 0.6 kcal/mol, ΔE +4.7 ± 0.6 kcal/mol
→ CCCC(C)C.[C-]#[N+]C: barrier 84.5 ± 0.6 kcal/mol, ΔE +21.1 ± 0.6 kcal/mol
Reactions of CC(=O)OCC(C)C(=O)N=[N+]=[N-]
→ CC(=O)OCC(C)N=C=O.N#N: barrier 27.3 ± 0.9 kcal/mol, ΔE -53.7 ± 0.8 kcal/mol
→ CC(=O)OCC(C)=C=O.[N-]=[N+]=N: barrier 62.0 ± 0.8 kcal/mol, ΔE +36.1 ± 0.8 kcal/mol
→ CC(=O)O[C@H]1[C@H](C)[C@@]1(O)N=[N+]=[N-]: barrier 90.3 ± 2.2 kcal/mol, ΔE +32.9 ± 0.8 kcal/mol
Reactions of CC(C)=C=S.N[C@H]1C[C@@]1(O)Cl
→ CC(C)=C([S-])[NH2+][C@H]1C[C@@]1(O)Cl: barrier 7.5 ± 0.8 kcal/mol, ΔE -3.0 ± 0.8 kcal/mol
Reactions of Nc1ccc(-c2cnco2)cc1
→ N=C1C=CC(c2cnco2)=CC1: barrier 81.1 ± 0.8 kcal/mol, ΔE +27.6 ± 0.8 kcal/mol
Reactions of C=C1C[C@H](NO)[C@@H](N)C1=S
→ C=C1C[C@H](NO)C(=[NH2+])[C@H]1[S-]: barrier 34.7 ± 0.7 kcal/mol, ΔE +21.4 ± 0.7 kcal/mol
→ C=C1C[C@H]([N-]O)[C@@H]([NH3+])C1=S: barrier 56.2 ± 2.2 kcal/mol, ΔE +50.3 ± 2.1 kcal/mol
→ C=C1CC(=N)C(N)C1=S.O: barrier 62.5 ± 0.8 kcal/mol, ΔE -25.9 ± 0.7 kcal/mol
→ C=C(C)C(=S)C(N)/C=N\O: barrier 97.2 ± 0.8 kcal/mol, ΔE +7.9 ± 0.7 kcal/mol